Computed reactions and their energies (gas phase, no zero-point energy; reactants and products apart; closed-shell steps only; from a machine-learned potential, ±0.7 kcal/mol)

reaction, reaction energy (kcal/mol)
ON1C[SiH2]CS1 >> C=NSC[SiH2]O  -55
ON1C[SiH2]CS1 >> C1=NSC[SiH2]1.O  -27
ON1C[SiH2]CS1 >> O=NC[SiH2]CS  11
ON1C[SiH2]CS1 >> C[SiH2]CSN=O  1
CCC1=CSS1.COCN(C)P >> CCC1(PN(C)COC)CSS1  -22
O=C1[C@H]2ONC[C@@]12O >> O=C1CNOC=C1O  -41
O=C1[C@H]2ONC[C@@]12O >> O=CC1=C(O)CNO1  -35
COCc1ccc(COC)s1 >> C=C1CC=C(COC)S1.C=O  28
COCc1ccc(COC)s1 >> C.COCc1ccc(C=O)s1  -6
COCc1ccc(COC)s1 >> CO/C=C/C=C\C(=S)COC  25
COCc1ccc(COC)s1 >> COCC#CCC(=S)COC  50
COCc1ccc(COC)s1 >> COCc1ccc(C(C)O)s1  -14